Easiest reactions found, calculated (electronic energies, gas phase; products apart; from a machine-learned potential)

Start: CO/C=C(\F)C(=N)O

| product | barrier (kJ/mol) | reaction energy (kJ/mol) | kind |
|---|---|---|---|
| CO/C=C(\F)C(N)=O | 162 ± 2 | -51 ± 2 | [1,3] hydrogen shift |
| CO/C=C(\F)C#N.O | 291 ± 2 | +61 ± 2 | loss of water |
| CO/C=C\F.N=C=O | 295 ± 2 | +37 ± 2 | loss of isocyanic acid |
| N/C(O)=C(/F)C1CO1 | 330 ± 2 | +74 ± 2 |  |

Start: C#COC1=NC1NC

| product | barrier (kJ/mol) | reaction energy (kJ/mol) | kind |
|---|---|---|---|
| C#COC(C#N)NC | 35 ± 2 | -156 ± 2 |  |

Start: NCOCC1N=N1

| product | barrier (kJ/mol) | reaction energy (kJ/mol) | kind |
|---|---|---|---|
| C=COCN.N#N | 138 ± 2 | -249 ± 2 | loss of nitrogen |
| C=N.OCC1N=N1 | 245 ± 2 | +78 ± 2 |  |
| C1NN2NC2CO1 | 281 ± 2 | +64 ± 2 |  |

Start: C/C(N)=C(/F)C=S

| product | barrier (kJ/mol) | reaction energy (kJ/mol) | kind |
|---|---|---|---|
| CC1(N)SC=C1F | 102 ± 2 | +50 ± 2 | ring closure (ring of 4) |
| C=C(N)/C(F)=C\S | 108 ± 2 | +44 ± 2 | [1,5] hydrogen shift |
| CC(=N)/C(F)=C/S | 256 ± 3 | +9 ± 2 | [1,5] hydrogen shift |
| NC1CSC=C1F | 301 ± 9 | -7 ± 2 |  |